[R]C#C with boron trifluoride: computed barriers for 7 substituents R (gas phase, no zero-point energy; relative to separate molecules; lowest routes found; from a machine-learned potential, ±0.6 kcal/mol)

R = fluoromethyl: C#CCF.FB(F)F → F.FCC#CB(F)F

barrier, kcal/mol
C#CCF.FB(F)F → F.FCC#CB(F)F: 48.4
C#COC(C)=O.FB(F)F → CC(=O)OC#CB(F)F.F: 43.4
C#COC.FB(F)F → COC#CB(F)F.F: 39.6
C#CC=C.FB(F)F → C=CC#CB(F)F.F: 46.2
C#CC(F)F.FB(F)F → F.FB(F)C#CC(F)F: 52.1
C#CC#CC.FB(F)F → CC#CC#CB(F)F.F: 47.0
C#CC(C)C.FB(F)F → CC(C)C#CB(F)F.F: 45.6